Loss of acetylene: 6 computed examples (electronic energies, gas phase; products apart; closed-shell steps only; machine-learned potential, ±0.5 kcal/mol)

barrier, reaction energy in kcal/mol
C=CN/C(O)=C(\O)CC → C#C.CCC(O)C(=N)O: 68, 26
C=COC#CC#N → C#C.N#CC#CO: 73, 31
C#C[C@@H]1COC[C@@H](NC)C1 → C#C.CNC1CC=COC1: 112, 24
C#CCCCCCl → C#C.C=CCCCl: 112, 29
C=COC#CC#N → C#C.N#CC=C=O: 44, 1
C#CCCCCl → C#C.C=CCCl: 114, 30